Computed barriers and reaction energies (electronic energies, gas phase; relative to separate molecules; from a machine-learned potential, ±4 kJ/mol)

CC(F)[C:1]#[N:2].N=CC1([SH:3])CC1>>CC(F)[C:1](=[NH:2])[S:3]C1(C=N)CC1
broken S3–H4; formed C1–S3, N2–H4
energy change -57 kJ/mol, Ea = 212 kJ/mol

CC(F)C#[N:1].N=CC1([SH:2])CC1>>CC(F)[C][NH:1][S:2]C1(C=N)CC1
broken S2–H3; formed N1–S2, N1–H3
energy change 163 kJ/mol, Ea = 229 kJ/mol

* * *

BrC1OC[N:4]=[N:3]1.FCOC(=[CH2:1])[OH:2]>>FCOC([CH2:1][N:3]1C(Br)OC[NH:4]1)=[O:2]
broken O2–H5; formed C1–N3, H5–N4
energy change -155 kJ/mol, Ea = 69 kJ/mol

BrC1O[CH2:4]N=[N:3]1.O[C:2](OCF)=[CH2:1]>>O[C@:2](OCF)([CH3:1])[N:3]1N=[CH:4]O[C@@H]1Br
broken C4–H5; formed C1–H5, C2–N3
energy change -139 kJ/mol, Ea = 141 kJ/mol

BrC1O[CH2:4]N=[N:3]1.O[C:2](OCF)=[CH2:1]>>O[C@@:2](OCF)([CH3:1])[N:3]1N=[CH:4]O[C@@H]1Br
broken C4–H5; formed C1–H5, C2–N3
energy change -148 kJ/mol, Ea = 152 kJ/mol

BrC1O[CH2:4]N=[N:3]1.O[C:2](OCF)=[CH2:1]>>O[C@@H:2](OCF)[CH2:1][N:3]1N=[CH:4]O[C@@H]1Br
broken C4–H5; formed C1–N3, C2–H5
energy change -131 kJ/mol, Ea = 188 kJ/mol

Br[CH:3]1N=[N:4]CO1.O[C:2](OCF)=[CH2:1]>>O[CH:2](OCF)[CH2:1][N:4]1CO[C:3](Br)=N1
broken C3–H5; formed C1–N4, C2–H5
energy change -81 kJ/mol, Ea = 203 kJ/mol